Isomers, calculated energies in kJ/mol (gas phase, electronic energies; best shapes found; from a machine-learned potential, ±3 kJ/mol)

| isomer | energy |
|---|---|
| C/N=C/[C@H]1C(=O)C(=O)[C@@H]1C | 0 |
| CC1C=CN(C)OC1=C=O | 181 |
| C=C/C=C\N(C)OC#CO | 414 |